Computed reactions, easiest found (gas phase, electronic energies; reactants and products apart; closed-shell steps only)

product, reaction energy, barrier (kcal/mol)

Reactions of O=NC1=C(F)CNC1
FC12CNCC1=NO2	+8 ± 1	42 ± 1  (ring closure (ring of 4))
[O-]/N=C1\C[NH+]=CC1F	+21 ± 1	52 ± 1  ([1,2] hydrogen shift)
O/N=C1/CNC=C1F	-18 ± 1	63 ± 1  ([1,5] hydrogen shift)
C=NC/C(=C/F)N=O	+14 ± 1	74 ± 1
O/N=C1\CNC=C1F	-21 ± 1	78 ± 1  ([1,5] hydrogen shift)

Reactions of CN=C=CN.OC1=CC(Cl)O1
C/N=C(/C=N)[C@@]1(O)C[C@H](Cl)O1	-48 ± 1	33 ± 1  (addition)

Reactions of C[C@@H](CN[SiH3])[C@H](O)S
CC(C=S)CN[SiH3].O	+14 ± 1	42 ± 1  (loss of water)
CC(C=O)CN[SiH3].S	+12 ± 1	47 ± 1  (loss of hydrogen sulfide)
C/C(=C/O)CN[SiH3].S	+17 ± 1	63 ± 1  (loss of hydrogen sulfide)
CCCN[SiH3].OC=S	+12 ± 1	73 ± 1
C=C(C)C(O)S.N[SiH3]	+15 ± 1	76 ± 1
CCCN[SiH3].O=CS	+12 ± 1	91 ± 1
CC[C@@H](N[SiH3])[C@H](O)S	-2 ± 1	112 ± 1

Reactions of CC[C@@]1(O)C[C@@]1(C)CCN
C/C=C(\O)CC(C)CCN	-10 ± 1	71 ± 2
C=C[C@]1(C)C[C@]1(O)CC.N	+13 ± 1	72 ± 1  (loss of ammonia)

Reactions of C[C@@H]1N(C)C[C@@]1(C)O
CC1[NH+](C)CC1(C)[O-]	+34 ± 1	38 ± 1  ([1,4] hydrogen shift)
C/C=C(\C)O.C=NC	+15 ± 1	65 ± 2  (retro-[2+2] cycloaddition)
C=CC(C)(O)CNC	-2 ± 1	70 ± 1
CCN(C)CC(C)=O	-10 ± 1	77 ± 1
CC(=O)C(C)N(C)C	-10 ± 1	77 ± 1
C=C1CN(C)C1C.O	+20 ± 1	77 ± 1  (loss of water)
CC1=C(C)N(C)C1.O	+17 ± 1	77 ± 1  (loss of water)
C.CC1C(=O)CN1C	+11 ± 1	89 ± 1  (loss of methane)

Reactions of C=C(O)P(C)N.C=CSSC=C
C=CSSCCCC(=O)P(C)N	-35 ± 1	27 ± 1  (addition)
C=CSSC(C)CC(=O)P(C)N	-36 ± 1	28 ± 1  (addition)
C=CSSCCNP(C)C(=C)O	-18 ± 1	51 ± 1  (addition)
C=CSSC(C)NP(C)C(=C)O	-23 ± 1	61 ± 1  (addition)